Computed reactant, transition state and product (electronic energies, gas phase; ±0.02 eV)

C=C=CC1(S)NS1 → C=C=C/C(S)=[NH+]\[S-] (ring opening)

12
reactant, positions in Å
C 0.467 -1.300 2.204
C 0.003 -1.042 1.013
C -0.456 -0.789 -0.185
C -0.161 0.486 -0.894
S -1.675 1.365 -1.300
N 0.988 1.211 -0.433
S 1.191 0.507 -2.084
H 1.423 -1.789 2.330
H -0.090 -1.025 3.089
H -1.088 -1.499 -0.702
H -1.145 2.067 -2.310
H 0.810 2.204 -0.569

12
transition state, 0.90 eV above the reactant
C 0.581 -1.399 2.109
C 0.001 -1.067 0.992
C -0.575 -0.725 -0.137
C -0.371 0.609 -0.708
S -1.826 1.412 -1.200
N 0.815 1.200 -0.700
S 1.653 0.244 -1.980
H 1.546 -1.890 2.102
H 0.116 -1.187 3.062
H -1.275 -1.386 -0.632
H -1.220 2.385 -1.892
H 0.823 2.199 -0.856

12
product, -0.30 eV relative to the reactant
C 1.034 -2.149 0.930
C 0.277 -1.182 0.495
C -0.664 -0.354 0.064
C -0.533 1.028 -0.314
S -1.947 1.914 -0.889
N 0.573 1.738 -0.195
S 2.059 1.308 0.417
H 1.562 -2.793 0.241
H 1.204 -2.281 1.990
H -1.667 -0.751 -0.021
H -2.113 1.225 -2.027
H 0.484 2.690 -0.533

Changing bonds at start, saddle and product (Å; atoms numbered as listed): C4–S7 1.80, 2.42, 2.71